Calculated reactions (electronic energies, gas phase; from a machine-learned potential, ±0.03 eV)

**CCB(C1=CCC1)/C(C)=N/S**

| product | barrier (eV) |
|---|---|
| CC[B-]1(C2=CCC2)N2[SH+]C21C | 1.99 |
| CC[B-](/C(C)=[NH+]/S)=C1\C=CC1 | 2.69 |